Lowest calculated barriers found (electronic energies, gas phase; relative to separate molecules; products in contact; closed-shell steps only)

# CC(O)[S+](C)O

| product | reaction energy (kcal/mol) | barrier (kcal/mol) | kind |
|---|---|---|---|
| C=[S+]C(C)O.O | 8.9 ± 0.4 | 64.5 ± 0.4 | loss of water |
| C/[S+]=C(\C)O.O | -14.2 ± 0.4 | 70.1 ± 0.4 | loss of water |
| CC(C)[S+](O)O | -0.1 ± 0.4 | 82.5 ± 0.4 |  |

# CC(=S)/N=C/Cl.FC1CC23O[PH]2=C13

| product | reaction energy (kcal/mol) | barrier (kcal/mol) | kind |
|---|---|---|---|
| CC1=N[C@@H](Cl)[C@]23C[C@@H](F)[C@]2(PO3)S1 | -69.0 ± 0.9 | 10.4 ± 0.9 |  |

# CC(C)(Br)C1=CNN2CC12C

| product | reaction energy (kcal/mol) | barrier (kcal/mol) | kind |
|---|---|---|---|
| [CH2-][n+]1[nH]cc(C(C)(C)Br)c1C | 11.8 ± 0.8 | 44.7 ± 0.8 | ring opening |
| CC(C)(Br)C1=CN=NC1(C)C | -18.6 ± 0.8 | 78.7 ± 0.8 |  |

# C[C@@H]1[C@H](C)PO[C@@H]1S

| product | reaction energy (kcal/mol) | barrier (kcal/mol) | kind |
|---|---|---|---|
| C[C@H](PO)[C@@H](C)C=S | 8.4 ± 0.6 | 37.5 ± 0.6 |  |
| CCC(C)POC=S | 6.7 ± 0.6 | 76.7 ± 0.6 |  |